Lowest calculated barriers found (electronic energies, gas phase; reactants and products apart)

COCN1CC1O
  C=NCC=O.CO   barrier 146 ± 2 kJ/mol; energy change -4 ± 2 kJ/mol  (loss of methanol)
  COCNCC=O   barrier 176 ± 2 kJ/mol; energy change -75 ± 2 kJ/mol
  C=NCC(O)OC   barrier 198 ± 2 kJ/mol; energy change -80 ± 2 kJ/mol
  [CH2-]/[N+](=C\O)COC   barrier 204 ± 2 kJ/mol; energy change 99 ± 2 kJ/mol  (ring opening)
  COCN(C)C=O   barrier 213 ± 2 kJ/mol; energy change -144 ± 2 kJ/mol
  CO/C=N/CCO   barrier 225 ± 2 kJ/mol; energy change -97 ± 2 kJ/mol
  C=NC(O)COC   barrier 243 ± 2 kJ/mol; energy change -60 ± 2 kJ/mol
  COC/N=C(/C)O   barrier 255 ± 9 kJ/mol; energy change -136 ± 2 kJ/mol
  C=NCCO.C=O   barrier 292 ± 2 kJ/mol; energy change 3 ± 2 kJ/mol  (loss of formaldehyde)

---

N/N=C(/O)CF.N=CC#CSN
  NSC#CC(N)N(N)C(=O)CF   barrier 49 ± 4 kJ/mol; energy change -113 ± 4 kJ/mol  (addition)
  NSC#CC(N)N(N)/C(O)=C/F   barrier 148 ± 4 kJ/mol; energy change -2 ± 4 kJ/mol  (addition)